Computed activation energies (gas phase, no zero-point energy; relative to separate molecules; machine-learned potential, ±4 kJ/mol)

Start: ClC1=CCOC1.O=CC(F)(F)Cl

| product | barrier (kJ/mol) | kind |
|---|---|---|
| O[C@@H]([C@@H]1COC=C1Cl)C(F)(F)Cl | 135 | addition |
| FC(F)(Cl)COC1(Cl)C=COC1 | 138 | addition |
| FC(F)(Cl)COC1COC=C1Cl | 138 | addition |
| O[C@@H](C(F)(F)Cl)[C@@]1(Cl)C=COC1 | 143 | addition |